Calculated barriers (electronic energies, gas phase; relative to separate molecules; from a machine-learned potential, ±0.8 kcal/mol)

reactant: CSB(C)C.OC(F)CCl
product: CB(C)OC(F)CCl.CS
barrier: 17 kcal/mol

reactant: CSB(C)C.OC(F)CCl
product: C.CSB(C)OC(F)CCl
barrier: 37 kcal/mol

reactant: C=C1NC1S.FC1(Br)C=CC1
product: F[C@@]1(Br)C[C@@H](CC2=N[C@H]2S)C1
barrier: 22 kcal/mol

reactant: C=C1NC1S.FC1(Br)C=CC1
product: F[C@]1(Br)CC[C@@H]1CC1=N[C@H]1S
barrier: 25 kcal/mol

reactant: C=C1NC1S.FC1(Br)C=CC1
product: F[C@]1(Br)CC[C@H]1CC1=N[C@H]1S
barrier: 29 kcal/mol